Partners for N/C=C\CCl: lowest computed barriers found (gas phase, no zero-point energy; relative to separate molecules; closed-shell steps only; machine-learned potential, ±0.6 kcal/mol)

| partner | products | barrier (kcal/mol) | reaction energy (kcal/mol) |
|---|---|---|---|
| formaldehyde oxide | N[C@H]1OOC[C@H]1CCl | -3.3 | -65.3 |
| hydroxyborane | NCC(BO)CCl | 12.7 | -26.9 |
| 2-methoxybutadiene | COC1=CC[C@H](CCl)[C@H](N)C1 | 26.3 | -38.3 |
| 1-methoxybutadiene | CO[C@H]1C=CC[C@H](N)[C@@H]1CCl | 28.6 | -34.5 |
| hydroxylamine | NOC(N)CCCl | 42.6 | -17.2 |